Computed activation energies (electronic energies, gas phase; relative to separate molecules)

C=C(Cl)CC(O)BOC
1. C=C(C)Cl.COBC=O; barrier 1.77 ± 0.03 eV
2. C=C(Cl)/C=C/BOC.O; barrier 2.17 ± 0.03 eV  (loss of water)
3. C=C(Cl)/C=C\BOC.O; barrier 2.72 ± 0.03 eV  (loss of water)
4. C=C=CC(O)BOC.Cl; barrier 2.94 ± 0.03 eV  (loss of hydrogen chloride)
5. COB[C@@H]1C[C@@](C)(Cl)O1; barrier 3.12 ± 0.03 eV
6. COB[C@@H]1C[C@@H](Cl)CO1; barrier 3.65 ± 0.03 eV
Fc1nccn1Br.O=CCC(=S)Cl
1. O=CC[C@@]1(Cl)S[C@H]2C=N[C@]1(F)N2Br; barrier 0.55 ± 0.04 eV  ([4+2] cycloaddition)
2. O=CC[C@@]1(Cl)S[C@]2(F)N=C[C@H]1N2Br; barrier 0.69 ± 0.04 eV  ([4+2] cycloaddition)
3. O=C/C=C(/Cl)SC1CN=C(F)N1Br; barrier 1.29 ± 0.04 eV  (addition)
4. O=C/C=C(\Cl)SC1CN(Br)C(F)=N1; barrier 1.39 ± 0.04 eV  (addition)
C=CC1CCP1
1. C=CC=C.C=P; barrier 2.20 ± 0.09 eV  (retro-[2+2] cycloaddition)
2. C[C@@H]1[C@@H]2CCP12; barrier 2.50 ± 0.02 eV
3. C=C.C=CC=P; barrier 2.70 ± 0.09 eV  (retro-[2+2] cycloaddition)
N=C(CS)CC(N)S
1. N=C(CS)CC([NH3+])[S-]; barrier 1.39 ± 0.02 eV  ([1,3] hydrogen shift)
2. N[C@@H]1C[C@@](N)(CS)S1; barrier 1.57 ± 0.02 eV
3. N=CCC(=N)CS.S; barrier 2.01 ± 0.02 eV  (loss of hydrogen sulfide)
4. CC(=N)CS.NC=S; barrier 3.15 ± 0.02 eV
5. N[C@@H]1C[C@@H](CS)NS1; barrier 3.35 ± 0.02 eV
OON1C(=C=CS)C1O
1. O.O=NC(O)C#CC=S; barrier 0.60 ± 0.03 eV  (loss of water)
2. O=N[C@@H](O)C#C[C@H](O)S; barrier 0.82 ± 0.09 eV
CCC(=S)/C(C=S)=N/O
1. CCC(=S)/C(=C/S)N=O; barrier 0.56 ± 0.03 eV  ([1,5] hydrogen shift)
2. CCC(=S)C#N.OC=S; barrier 2.23 ± 0.03 eV
3. CCC(=S)C1=NOC1S; barrier 2.26 ± 0.03 eV
4. C/C=C1/SSC/C1=N\O; barrier 2.66 ± 0.03 eV
5. CC/C(S)=C(\C=S)N=O; barrier 2.75 ± 0.09 eV  ([1,5] hydrogen shift)
6. CC/C(S)=C(/C=S)N=O; barrier 2.80 ± 0.03 eV  ([1,5] hydrogen shift)
7. C/C=C(S)/C(C=S)=N/O; barrier 2.93 ± 0.03 eV  ([1,3] hydrogen shift)